Lowest calculated barriers found (gas phase, electronic energies; products apart)

# C#CCC1CN1
  C#CC/C=[NH+]/[CH2-]   Ea = 48.2 ± 0.5 kcal/mol, energy change 23.1 ± 0.4 kcal/mol
  C1=NC1.C=C=C   Ea = 55.4 ± 0.4 kcal/mol, energy change 32.7 ± 0.4 kcal/mol
  C=C=CCC=N   Ea = 58.6 ± 0.5 kcal/mol, energy change -16.4 ± 0.4 kcal/mol
  C#C/C=C/CN   Ea = 61.8 ± 0.4 kcal/mol, energy change -11.8 ± 0.4 kcal/mol
  C#C/C=C\CN   Ea = 61.9 ± 0.4 kcal/mol, energy change -12.1 ± 0.4 kcal/mol
  C#CCCC=N   Ea = 63.4 ± 2.1 kcal/mol, energy change -16.7 ± 0.4 kcal/mol
  C#CC/C=N/C   Ea = 66.3 ± 0.4 kcal/mol, energy change -11.0 ± 0.4 kcal/mol
  C1=C2CC2CN1   Ea = 69.2 ± 2.0 kcal/mol, energy change 6.6 ± 0.4 kcal/mol
  C1=CN1.C=C=C   Ea = 82.2 ± 0.4 kcal/mol, energy change 66.1 ± 0.4 kcal/mol
  C=C1CC2CN12   Ea = 88.6 ± 0.5 kcal/mol, energy change -4.6 ± 0.4 kcal/mol


# CC(=O)CC1CN1
  C=[NH+][CH-]CC(C)=O   Ea = 46.8 ± 0.5 kcal/mol, energy change 20.4 ± 0.5 kcal/mol
  CC(=O)/C=C/CN   Ea = 53.1 ± 0.5 kcal/mol, energy change -11.6 ± 0.5 kcal/mol
  C1=NC1.C=C(C)O   Ea = 53.7 ± 0.5 kcal/mol, energy change 43.0 ± 0.5 kcal/mol
  CC(=O)/C=C\CN   Ea = 54.8 ± 0.5 kcal/mol, energy change -9.6 ± 0.5 kcal/mol
  C[C@@]1(O)C[C@H]2CN21   Ea = 59.7 ± 0.5 kcal/mol, energy change 16.6 ± 0.5 kcal/mol
  C=C(C)OCC=N   Ea = 62.0 ± 0.5 kcal/mol, energy change 4.6 ± 0.5 kcal/mol
  C/N=C/CC(C)=O   Ea = 67.3 ± 0.5 kcal/mol, energy change -11.3 ± 0.5 kcal/mol
  C=C(O)CC1CN1   Ea = 69.0 ± 0.5 kcal/mol, energy change 8.4 ± 0.5 kcal/mol
  C/C(O)=C\C1CN1   Ea = 69.5 ± 0.5 kcal/mol, energy change 10.9 ± 0.5 kcal/mol
  C=NCCC(C)=O   Ea = 69.7 ± 0.5 kcal/mol, energy change -9.1 ± 0.5 kcal/mol
  C/C(O)=C/C1CN1   Ea = 71.0 ± 0.5 kcal/mol, energy change 4.0 ± 0.5 kcal/mol
  C=C=O.CC1CN1   Ea = 91.2 ± 0.5 kcal/mol, energy change 27.9 ± 0.5 kcal/mol
  C1=NC1.CC(C)=O   Ea = 104.5 ± 0.5 kcal/mol, energy change 31.9 ± 0.5 kcal/mol


# [SiH3]C1CN1
  C=[NH+][CH-][SiH3]   Ea = 44.5 ± 0.3 kcal/mol, energy change 14.8 ± 0.3 kcal/mol
  [CH2-]/[NH+]=C\[SiH3]   Ea = 44.5 ± 0.3 kcal/mol, energy change 14.9 ± 0.3 kcal/mol
  [CH2-]/[NH+]=C/[SiH3]   Ea = 45.9 ± 0.3 kcal/mol, energy change 14.8 ± 0.3 kcal/mol
  C=CN[SiH3]   Ea = 53.2 ± 2.0 kcal/mol, energy change -30.2 ± 0.3 kcal/mol
  [SiH2-]C1C[NH2+]1   Ea = 53.4 ± 0.3 kcal/mol, energy change 43.2 ± 0.3 kcal/mol
  N=CC[SiH3]   Ea = 56.6 ± 2.0 kcal/mol, energy change -20.0 ± 0.3 kcal/mol
  [SiH3]C1[CH-][NH2+]1   Ea = 66.3 ± 0.3 kcal/mol, energy change 52.7 ± 0.3 kcal/mol
  C=NC[SiH3]   Ea = 67.4 ± 0.3 kcal/mol, energy change -9.2 ± 0.3 kcal/mol
  C1C[SiH2]N1   Ea = 77.2 ± 0.3 kcal/mol, energy change -31.8 ± 0.3 kcal/mol
  C1C2[SiH2]N12.[H][H]   Ea = 77.3 ± 0.4 kcal/mol, energy change 36.4 ± 0.3 kcal/mol
  [H][H].[SiH2]=C1CN1   Ea = 95.3 ± 0.3 kcal/mol, energy change 60.2 ± 0.3 kcal/mol


# SC1CN1
  NCC=S   Ea = 31.4 ± 0.3 kcal/mol, energy change -13.0 ± 0.3 kcal/mol
  [CH2-]/[NH+]=C/S   Ea = 41.8 ± 0.3 kcal/mol, energy change 17.3 ± 0.3 kcal/mol
  [CH2-]/[NH+]=C\S   Ea = 48.4 ± 0.3 kcal/mol, energy change 16.2 ± 0.3 kcal/mol
  N=CCS   Ea = 56.5 ± 2.0 kcal/mol, energy change -18.2 ± 0.3 kcal/mol
  CNC=S   Ea = 58.3 ± 0.3 kcal/mol, energy change -27.3 ± 0.3 kcal/mol
  C1=NC1.S   Ea = 63.2 ± 0.3 kcal/mol, energy change 27.2 ± 0.3 kcal/mol
  C/N=C/S   Ea = 64.0 ± 0.3 kcal/mol, energy change -15.6 ± 0.3 kcal/mol
  C=CNS   Ea = 64.6 ± 2.1 kcal/mol, energy change -5.2 ± 0.3 kcal/mol
  C=NCS   Ea = 71.0 ± 0.3 kcal/mol, energy change -9.0 ± 0.3 kcal/mol
  C=[NH+]C[S-]   Ea = 74.2 ± 0.3 kcal/mol, energy change 15.4 ± 0.3 kcal/mol
  S=C1CN1.[H][H]   Ea = 85.2 ± 0.3 kcal/mol, energy change 33.4 ± 0.3 kcal/mol